Calculated relative energies of isomers, kJ/mol (gas phase, electronic energies; best shapes found; ±2 kJ/mol)

| isomer | energy |
|---|---|
| CO[C@]1(C)OCN[C@H]1O | 0 |
| COCNC(O)C(C)=O | 19 |
| C=N[C@@H](O)[C@@](C)(O)OC | 33 |
| COC(C)(C=O)OCN | 57 |

---

| isomer | energy |
|---|---|
| OC1CCCSS1 | 0 |
| C[C@H]1C[C@@H](O)SS1 | 13 |
| CCCSSC=O | 21 |
| SSC1CCCO1 | 46 |
| O=CCCCSS | 46 |
| OC1CCCS1=S | 49 |
| OSC1CCCS1 | 61 |
| O/C=C/CCSS | 81 |
| OC(S)CCC=S | 100 |